Loss of hydrogen bromide: 12 computed examples (gas phase, electronic energies; products apart; closed-shell steps only; ±0.6 kcal/mol)

(barrier, reaction energy; kcal/mol)
CO[C@H]1[C@@H](Br)[C@@H]1NN | Br.COC1C=C1NN | 75 | 31
COCCC(C)Br | Br.C=CCCOC | 52 | 25
C=N[C@](C)(O)[C@H](C)Br | Br.C=CC(C)(O)N=C | 56 | 25
CCOC(F)(Br)NN | Br.CCOC(F)N=N | 78 | 24
CCC(C)(Br)CO | Br.C/C=C(/C)CO | 43 | 24
COC(=S)OCBr | Br.S=C1OCCO1 | 81 | 1
C=C[C@H](Br)C=C=N[C@]1(C)CO1 | Br.C=C=CC=C=NC1(C)CO1 | 44 | 29
CCOC(F)(Br)NN | Br.CCO/C(F)=N/N | 22 | 12
C=C(CN)C(Br)(CC)CN | Br.C=C(CN)/C(=C/N)CC | 44 | 13
CN1CC(Br)CC1=O | Br.CN1C=CCC1=O | 57 | 18
Br[C@H]1CC[C@H]2S[C@H]2O1 | Br.C1=CO[C@@H]2S[C@@H]2C1 | 39 | 16
CCC(C)(Br)CO | Br.C=C(CC)CO | 44 | 25